Lowest calculated barriers found (electronic energies, gas phase; reactants and products apart; closed-shell steps only)

# C=C(Cl)[C-]1C2O[S+]12.C=C1CCO1
→ ClC1=C2SO[C@@H]2C[C@]2(CCO2)C1: energy change -168 ± 4 kJ/mol   barrier 103 ± 4 kJ/mol
→ CC(Cl)(CC1=CCO1)[C-]1C2O[S+]12: energy change -88 ± 4 kJ/mol   barrier 174 ± 4 kJ/mol

# CS/C=C\[C@@](Br)(CO)[C@H]1CS1
→ C=O.CSC/C=C(\Br)C1CS1: energy change 86 ± 3 kJ/mol   barrier 231 ± 3 kJ/mol
→ C=C(S)C(Br)(/C=C\SC)CO: energy change 17 ± 3 kJ/mol   barrier 268 ± 9 kJ/mol
→ CSC[C@@H]1OC[C@@]1(Br)[C@H]1CS1: energy change 31 ± 3 kJ/mol   barrier 320 ± 3 kJ/mol

# C=CC(C)(S)C(C)(C)C
→ C[C@@H]1S[C@@]1(C)C(C)(C)C: energy change -37 ± 3 kJ/mol   barrier 223 ± 3 kJ/mol
→ C/C=C(\C)S.C=C(C)C: energy change 73 ± 3 kJ/mol   barrier 240 ± 3 kJ/mol
→ C=CC(=C)C(C)(C)C.S: energy change 75 ± 3 kJ/mol   barrier 246 ± 9 kJ/mol
→ C=CC(C)=S.CC(C)C: energy change 56 ± 3 kJ/mol   barrier 299 ± 3 kJ/mol

# CC[C@@H]1N=C(C)[C@@H]1C(C)C
→ CC/C=N/C(C)=C\C(C)C: energy change -14 ± 3 kJ/mol   barrier 169 ± 3 kJ/mol
→ CC#N.CC/C=C\C(C)C: energy change 2 ± 3 kJ/mol   barrier 244 ± 9 kJ/mol
→ C=C.CC(C)[C@@H]1C=N[C@H]1C: energy change 131 ± 3 kJ/mol   barrier 267 ± 3 kJ/mol
→ C/C=C\C(C(C)=N)C(C)C: energy change -25 ± 3 kJ/mol   barrier 334 ± 3 kJ/mol